Loss of hydrogen fluoride, calculated barrier and reaction energy (gas phase, electronic energies; products apart; closed-shell steps only; ±0.6 kcal/mol)

(barrier, reaction energy; kcal/mol)
CC[C@]1(F)C(=O)CC[C@H]1C → C/C=C1/C(=O)CCC1C.F: 57.4, +10.2
CO[C@](F)(Br)O[C@@H](F)S → COC(F)(Br)OC=S.F: 44.5, +8.1
CC(C)(O)CF → CCC(C)=O.F: 70.8, +0.1
C=C=C([C@@H](Br)CS)[C@H](C)F → C#C/C(=C/C)C(Br)CS.F: 64.0, +13.0
N[C@H]1C[C@@H](F)CO1 → F.N=CCCC=O: 67.1, +12.6
CCC1CCC/C1=C(\C)F → C=C=C1CCCC1CC.F: 70.3, +27.3
C[C@@]1(F)[C@H]2C(=O)C[C@H]21 → C=C1[C@H]2C(=O)C[C@@H]12.F: 68.8, +22.4
C[C@H]1CCO[C@]1(F)[SiH3] → CC1CCOC1=[SiH2].F: 55.1, +36.0
CC(CN)CC=C=CF → C#C/C=C\C(C)CN.F: 73.0, +6.2
C/C=C(/F)OC#N → CC#COC#N.F: 86.5, +39.4
C=NC(O)/C=C(\F)COC → C=NC(O)C=C=COC.F: 68.5, +22.8
CP(CN)C(F)CCl → CP(/C=C/Cl)CN.F: 57.2, +8.9
CB(CO)OC[SiH2]CF → C=[SiH]COB(C)CO.F: 73.2, +25.5
C[C@](N)(O)[C@@](C)(F)CCO → C=C(CCO)C(C)(N)O.F: 58.5, +21.1
C=C(F)CCCO → C#CCCCO.F: 73.5, +27.1